Calculated reactions (electronic energies, gas phase; relative to separate molecules; products apart, ions in contact; closed-shell steps only)

C/C(C1(C)CC1)=[C:1]1\[CH2:2]C[O:3]1>>CC(C1(C)CC1)=[C:1]=[CH:2]C[OH:3]
broken C1-O3, C2-H4; formed O3-H4
reaction energy 0.25 ± 0.02 eV, activation energy 4.02 ± 0.02 eV

* * *

C[C@@H](N)[C@:2](C#[CH:1])(CO)[O:3][CH2:4]C>>CC(N)[C:2](=C=[CH2:1])CO.C[CH:4]=[O:3]
broken C2-O3, C4-H5; formed C1-H5
reaction energy 0.19 ± 0.03 eV, activation energy 1.97 ± 0.03 eV

CCO[C@:2](C#[CH:1])([C@@H](C)N)[CH2:3][OH:4]>>CCO[C:2](=C=[CH2:1])C(C)N.[CH2:3]=[O:4]
broken C2-C3, O4-H5; formed C1-H5
reaction energy 0.76 ± 0.03 eV, activation energy 2.25 ± 0.03 eV

CCO[C@@:2](C#[CH:1])(CO)[C@H:3](N)[CH3:4]>>CCO[C:2](=C=[CH2:1])CO.N[CH:3]=[CH2:4]
broken C2-C3, C4-H5; formed C1-H5
reaction energy 0.91 ± 0.03 eV, activation energy 2.47 ± 0.03 eV

* * *

N[C@H]1C[CH2:3]C=C[C@:2]1(N)[CH3:1]>>NC1C[CH:3]=CC=[C:2]1N.[CH4:1]
broken C1-C2, C3-H4; formed C1-H4
reaction energy 0.57 ± 0.03 eV, activation energy 3.15 ± 0.03 eV

C[C@]1([NH2:1])[C@@H](N)CCC=[CH:2]1>>C[C@]1([NH3+:1])[C@@H](N)CCC=[C-:2]1
broken C2-H3; formed N1-H3
reaction energy 2.83 ± 0.03 eV, activation energy 3.18 ± 0.03 eV

C[C@]1(N)[C@@H]([NH2:3])CC[CH:2]=[CH:1]1>>C[C@]1(N)[C@@H]2CC[CH2:2][C@H:1]1[NH:3]2
broken N3-H4; formed C1-N3, C2-H4
reaction energy 0.65 ± 0.03 eV, activation energy 3.69 ± 0.03 eV

C[C@:1]1([NH2:2])[C@@H](N)CCC=[CH:3]1>>C[C:1](C(N)CCC=[CH2:3])=[NH:2]
broken C1-C3, N2-H4; formed C3-H4
reaction energy 0.70 ± 0.03 eV, activation energy 4.35 ± 0.03 eV

C[C@]1(N)C=CC[CH2:1][C@H:2]1[NH2:3]>>CC(N)(/C=C\C[CH3:1])[CH:2]=[NH:3]
broken C1-C2, N3-H4; formed C1-H4
reaction energy 0.84 ± 0.03 eV, activation energy 4.55 ± 0.03 eV

* * *

COC(C)O[CH2:1][S:2]N>>COC(C)[O+]=[CH2:1].N[S-:2]
broken C1-S2
reaction energy 2.48 ± 0.09 eV, activation energy 2.52 ± 0.09 eV

COC(C)O[CH2:1][S:2][NH2:3]>>COC(C)O[CH:1]=[S:2].[NH3:3]
broken C1-H4, S2-N3; formed N3-H4
reaction energy -0.18 ± 0.02 eV, activation energy 2.85 ± 0.02 eV

CO[CH:1](C)[O:2][CH2:3]SN>>CO[CH2:1]C.NS[CH:3]=[O:2]
broken C1-O2, C3-H4; formed C1-H4
reaction energy 0.20 ± 0.02 eV, activation energy 3.22 ± 0.03 eV

C[CH:3](OCSN)[O:2][CH3:1]>>C[C:3](OCSN)=[O:2].[CH4:1]
broken C1-O2, C3-H4; formed C1-H4
reaction energy -0.77 ± 0.02 eV, activation energy 4.39 ± 0.02 eV

* * *

CC(N)(O[BH2:1])[C:2](C)=[CH2:3]>>C[C@@]1(N)O[BH:1][CH2:3][C@H:2]1C
broken B1-H4; formed B1-C3, C2-H4
reaction energy -1.34 ± 0.02 eV, activation energy 1.32 ± 0.03 eV

CC(N)(O[BH2:1])[C:2](C)=[CH2:3]>>CC1(N)O[BH:1][C:2]1(C)[CH3:3]
broken B1-H4; formed B1-C2, C3-H4
reaction energy -0.30 ± 0.02 eV, activation energy 1.53 ± 0.02 eV

B[O:1][C:2](C)(C(=C)C)[NH2:3]>>B[OH:1].C=C(C)[C:2](C)=[NH:3]
broken O1-C2, N3-H4; formed O1-H4
reaction energy 0.38 ± 0.02 eV, activation energy 1.67 ± 0.02 eV

BO[C:1](C(=C)C)([CH3:2])[NH2:3]>>BO[C:1](C(=C)C)=[CH2:2].[NH3:3]
broken C1-N3, C2-H4; formed N3-H4
reaction energy 0.74 ± 0.02 eV, activation energy 3.26 ± 0.02 eV

* * *

C=[C:1]=C(Cl)N=[CH2:2]>>C=[C:1]1C(Cl)=N[CH2:2]1
formed C1-C2
reaction energy -0.55 ± 0.02 eV, activation energy 1.33 ± 0.02 eV

C=N[C:2](=C=[CH2:1])[Cl:3]>>C=N[C:2]#C[CH2:1][Cl:3]
broken C2-Cl3; formed C1-Cl3
reaction energy 0.19 ± 0.02 eV, activation energy 2.05 ± 0.02 eV

* * *

C[C@H]1[N:1]=C(N)C=N[C@@H:2]1[CH:3]=O>>CC1[N:1]([CH:3]=O)C(N)=CN=[CH:2]1
broken C2-C3; formed N1-C3
reaction energy -0.29 ± 0.03 eV, activation energy 1.80 ± 0.03 eV

C[C@H:1]1N=C(N)C=N[C@@H:2]1C=O>>C\[CH:1]=N/C(N)=C\N=[CH:2]\C=O
broken C1-C2
reaction energy 0.83 ± 0.03 eV, activation energy 1.83 ± 0.03 eV

C[C@@H]1[C@@H](C=O)N=CC([NH2:2])=[N:1]1>>C[C@@H]1[C@@H](C=O)N=CC(=[NH:2])[NH:1]1
broken N2-H3; formed N1-H3
reaction energy -0.01 ± 0.03 eV, activation energy 2.08 ± 0.03 eV

C[C@H:1]1N=[C:2](N)C=N[C@@H:3]1C=[O:4]>>C/[CH:1]=N\[C:2]1(N)C=N[CH:3]=C[O:4]1
broken C1-C3; formed C2-O4
reaction energy 0.91 ± 0.03 eV, activation energy 2.15 ± 0.03 eV

C[C@H:1]1N=C(N)C=N[C@@H:2]1[CH:3]=O>>C[c:1]1nc(N)cn[cH:2]1.O=[CH2:3]
broken C1-H4, C2-C3; formed C3-H4
reaction energy 0.06 ± 0.03 eV, activation energy 2.23 ± 0.03 eV

* * *

CC(ON)[C:2](C)([NH:1]C)[NH:3]C>>CC(ON)/[C:2](C)=[N:1]/C.C[NH2:3]
broken N1-H4, C2-N3; formed N3-H4
reaction energy 0.57 ± 0.03 eV, activation energy 2.32 ± 0.03 eV

CNC(C)(NC)[CH:1]([CH3:2])[O:3]N>>CNC(C)(NC)[CH:1]=[CH2:2].N[OH:3]
broken C1-O3, C2-H4; formed O3-H4
reaction energy 0.83 ± 0.03 eV, activation energy 3.11 ± 0.03 eV

* * *

ClC([CH2:3][O:2][CH3:1])=[S:4]>>ClC(=[CH2:3])[SH:4].[CH2:1]=[O:2]
broken C1-H5, O2-C3; formed S4-H5
reaction energy 0.62 ± 0.02 eV, activation energy 2.03 ± 0.02 eV

CO[CH2:1][C:2](Cl)=[S:3]>>CO[C@@H:1]1[C@H:2](Cl)[S:3]1
broken C1-H4; formed C1-S3, C2-H4
reaction energy 0.08 ± 0.02 eV, activation energy 2.22 ± 0.02 eV

CO[CH2:1][C:2](=S)[Cl:3]>>CO[CH:1]=[C:2]=S.[ClH:3]
broken C1-H4, C2-Cl3; formed Cl3-H4
reaction energy 1.10 ± 0.02 eV, activation energy 2.28 ± 0.02 eV

CO[CH2:1]C(Cl)=[S:2]>>CO/[CH:1]=C(\Cl)[SH:2]
broken C1-H3; formed S2-H3
reaction energy 0.10 ± 0.02 eV, activation energy 2.51 ± 0.02 eV

S=[C:2](CO[CH3:1])[Cl:3]>>S=[C:2]1CO[CH2:1]1.[ClH:3]
broken C1-H4, C2-Cl3; formed C1-C2, Cl3-H4
reaction energy 0.81 ± 0.02 eV, activation energy 3.22 ± 0.02 eV

S=C(Cl)[CH2:3][O:2][CH3:1]>>S=C(Cl)[CH:3]=[O:2].[CH4:1]
broken C1-O2, C3-H4; formed C1-H4
reaction energy 0.04 ± 0.02 eV, activation energy 3.80 ± 0.09 eV

* * *

FCSC(=[CH2:1])[NH2:2].O[C@H]1[C@H](S)[C:4]1=[O:3]>>O[C@H]1[C@H](S)[C@H:4]1[O:3][CH2:1]C(SCF)=[NH:2]
broken N2-H5; formed C1-O3, H5-C4
reaction energy -1.03 ± 0.04 eV, activation energy 1.65 ± 0.04 eV

* * *

CC([Si]1(Cl)C=NN=[CH:2]O1)=[S:1]>>CC1=[S+:1][C@@H:2]2[N-]N=C[Si@@]1(Cl)O2
formed S1-C2
reaction energy 1.07 ± 0.03 eV, activation energy 1.13 ± 0.03 eV

Cl[Si]1(C([CH3:1])=[S:2])C=N[N:3]=[CH:4]O1>>Cl[Si@]12C=N[NH:3][C@H:4](O1)[S:2]C2=[CH2:1]
broken C1-H5; formed S2-C4, N3-H5
reaction energy -0.29 ± 0.03 eV, activation energy 2.33 ± 0.03 eV

CC(=S)[Si]1(Cl)C=NN=[CH:1][O:2]1>>CC(=S)[Si](Cl)(/C=N\[N+]#[C-:1])[OH:2]
broken C1-O2, C1-H3; formed O2-H3
reaction energy 0.71 ± 0.03 eV, activation energy 2.39 ± 0.03 eV

Cl[Si]1(C([CH3:1])=[S:2])C=NN=CO1>>Cl[Si]1(C(=[CH2:1])[SH:2])C=NN=CO1
broken C1-H3; formed S2-H3
reaction energy 0.01 ± 0.03 eV, activation energy 2.62 ± 0.03 eV

S=C([Si]1(Cl)C=NN=[CH:2]O1)[CH3:1]>>[S-]C([Si]1(Cl)C=[N+]=N[CH2:2]O1)=[CH2:1]
broken C1-H3; formed C2-H3
reaction energy 1.94 ± 0.09 eV, activation energy 2.79 ± 0.09 eV

* * *

CC1(OC[NH2:1])CC[C:2]1=[C:3]=O>>C[C@@]12CC[C@H:2]1[C:3](=O)[NH:1]CO2
broken N1-H4; formed N1-C3, C2-H4
reaction energy -1.06 ± 0.03 eV, activation energy 2.07 ± 0.03 eV

NCO[C:2]1([CH3:1])CC[C:3]1=C=[O:4]>>NCO[C:2](CC[C:3]#C[OH:4])=[CH2:1]
broken C1-H5, C2-C3; formed O4-H5
reaction energy 0.88 ± 0.03 eV, activation energy 2.20 ± 0.03 eV

C[C:1]1(OCN)[CH2:2]C[C:3]1=C=O>>C/[C:1](OCN)=[CH:2]\C[CH:3]=C=O
broken C1-C3, C2-H4; formed C3-H4
reaction energy -0.31 ± 0.03 eV, activation energy 2.80 ± 0.03 eV

CC1(OCN)C[CH2:1]C1=[C:2]=O>>CC1(OCN)C[CH:1]=C1[CH:2]=O
broken C1-H3; formed C2-H3
reaction energy 0.08 ± 0.03 eV, activation energy 3.73 ± 0.03 eV